Loss of water, calculated (gas phase, electronic energies; products apart, ions in contact; closed-shell steps only; ±0.5 kcal/mol)

barrier, reaction energy in kcal/mol
- NCN(O)C(N)C=O → N/C=N/C(N)C=O.O: 64, -32
- CBCC(C)=C=C(O)CC → C=C(C#CCC)CBC.O: 71, +14
- OC1=C(F)OCCC1 → FC1=C=CCCO1.O: 92, +52
- CC(O)C(=[NH2+])O → CC(N)C#[O+].O: 57, +30
- NC#CC(=O)O → N=C=C=C=O.O: 63, +15
- CC(O)CC#CF → C/C=C/C#CF.O: 68, +12